Reactions found by calculation (gas phase, electronic energies; relative to separate molecules; products apart, ions in contact; closed-shell steps only)

reactant: C=C(C(=O)OC)[CH:3]1[CH2:1][O:2]1
product: C=C(C(=O)OC)[CH2:3][CH:1]=[O:2]
bonds: broken C1–H4, O2–C3; formed C3–H4
barrier: 219 ± 9 kJ/mol
reaction energy: -91 ± 2 kJ/mol

reactant: C=C(C(=O)OC)[CH:3]1[CH2:1][O:2]1
product: C=C(C(=O)OC)[C:3]([CH3:1])=[O:2]
bonds: broken C1–O2, C3–H4; formed C1–H4
barrier: 257 ± 9 kJ/mol
reaction energy: -111 ± 2 kJ/mol

---

reactant: CC/C([CH2:1][F:2])=[C:3](\C)F
product: CCC(=[CH2:1])[C:3](C)(F)[F:2]
bonds: broken C1–F2; formed F2–C3
barrier: 259 ± 2 kJ/mol
reaction energy: -41 ± 2 kJ/mol

reactant: CC/C(=C(/F)[CH3:3])[CH2:1][F:2]
product: CCC(C(F)=[CH2:3])=[CH2:1].[FH:2]
bonds: broken C1–F2, C3–H4; formed F2–H4
barrier: 292 ± 2 kJ/mol
reaction energy: 42 ± 2 kJ/mol

reactant: CC/C(CF)=[C:1](\[CH3:2])[F:3]
product: CCC(CF)=[C:1]=[CH2:2].[FH:3]
bonds: broken C1–F3, C2–H4; formed F3–H4
barrier: 295 ± 2 kJ/mol
reaction energy: 112 ± 2 kJ/mol

reactant: FC/C(=C(\F)[CH3:3])[CH2:2][CH3:1]
product: FCC(C(F)=[CH2:3])=[CH2:2].[CH4:1]
bonds: broken C1–C2, C3–H4; formed C1–H4
barrier: 342 ± 9 kJ/mol
reaction energy: 86 ± 2 kJ/mol

reactant: C/[C:3](F)=[C:2](/CF)C[CH3:1]
product: C[CH:3](F)[C:2]1(CF)C[CH2:1]1
bonds: broken C1–H4; formed C1–C2, C3–H4
barrier: 356 ± 9 kJ/mol
reaction energy: 25 ± 2 kJ/mol

reactant: C[CH2:1]/[C:2](CF)=[C:3](\C)[F:4]
product: C[CH2:1]/[C:3](C)=[C:2](\CF)[F:4]
bonds: broken C1–C2, C3–F4; formed C1–C3, C2–F4
barrier: 433 ± 3 kJ/mol
reaction energy: 9 ± 2 kJ/mol

---

reactant: C[S+](C)[CH2-:2].N#[CH:1]
product: C[S+](C)[CH3:2].N#[C-:1]
bonds: broken C1–H3; formed H3–C2
barrier: 11 ± 2 kJ/mol
reaction energy: -39 ± 2 kJ/mol

reactant: C[S+](C)[CH2-:3].[CH:1]#[N:2]
product: C[S+](C)[CH-:3][CH:1]=[NH:2]
bonds: broken C3–H4; formed C1–C3, N2–H4
barrier: 181 ± 2 kJ/mol
reaction energy: -80 ± 2 kJ/mol

---

reactant: CC[OH:3].CSC[C:1]#[N:2]
product: CC[O:3][C:1](CSC)=[NH:2]
bonds: broken O3–H4; formed C1–O3, N2–H4
barrier: 217 ± 2 kJ/mol
reaction energy: -58 ± 2 kJ/mol

reactant: CC[OH:3].CSC[C:1]#[N:2]
product: CC[O:3]/[N:2]=[CH:1]/CSC
bonds: broken O3–H4; formed C1–H4, N2–O3
barrier: 361 ± 3 kJ/mol
reaction energy: 101 ± 2 kJ/mol

reactant: CSC[C:1]#[N:2].C[CH2:3]O
product: CSC[C:1](=[NH:2])[CH:3](C)O
bonds: broken C3–H4; formed C1–C3, N2–H4
barrier: 366 ± 9 kJ/mol
reaction energy: -58 ± 2 kJ/mol

---

reactant: CCN(C)[C:1](OC)([CH3:2])[F:3]
product: CCN(C)[C:1](OC)=[CH2:2].[FH:3]
bonds: broken C1–F3, C2–H4; formed F3–H4
barrier: 145 ± 3 kJ/mol
reaction energy: 80 ± 3 kJ/mol

reactant: CC[N:1](C)[C:2](C)(F)[O:3][CH3:4]
product: CC[N:1](C)[CH3:4].C[C:2](F)=[O:3]
bonds: broken N1–C2, O3–C4; formed N1–C4
barrier: 263 ± 3 kJ/mol
reaction energy: -1 ± 3 kJ/mol

reactant: COC(C)(F)[N:3](C)[CH2:2][CH3:1]
product: COC(C)(F)[NH:3]C.[CH2:1]=[CH2:2]
bonds: broken C1–H4, C2–N3; formed N3–H4
barrier: 298 ± 3 kJ/mol
reaction energy: 85 ± 3 kJ/mol

reactant: C[CH2:1][N:2](C)[C:3](C)(F)[O:4][CH3:5]
product: C/[CH:1]=[N:2]/C.C[C:3](F)=[O:4].[CH4:5]
bonds: broken C1–H6, N2–C3, O4–C5; formed C5–H6
barrier: 350 ± 3 kJ/mol
reaction energy: 23 ± 3 kJ/mol

---

reactant: CP(C)C[C:1]#[N:2].[PH3:3]
product: CP(C)C[C:1](=[NH:2])[PH2:3]
bonds: broken P3–H4; formed C1–P3, N2–H4
barrier: 226 ± 2 kJ/mol
reaction energy: -12 ± 2 kJ/mol